Computed reactions, easiest found (gas phase, no zero-point energy; relative to separate molecules; ±0.6 kcal/mol)

C#CC1(F)C=C1.ON=C=S

| product | barrier (kcal/mol) | reaction energy (kcal/mol) |
|---|---|---|
| C#C[C@]1(F)C[C@@H]1N([O-])C#[S+] | 22 | -11 |
| C#C[C@]1(F)C[C@@H]1ON=C=S | 47 | -33 |

* * *

CC1=COCC(N)=NC1

| product | barrier (kcal/mol) | reaction energy (kcal/mol) |
|---|---|---|
| C=C(N)N1CC1(C)C=O | 40 | +14 |
| CC1=COCC(=N)NC1 | 45 | 0 |
| CC1C=[O+][CH-]C(N)=NC1 | 54 | +37 |
| CC12COCC(=N)N1C2 | 67 | +13 |
| C[C@H]1[C@@H]2N=C(N)CO[C@H]12 | 68 | +6 |
| C=C1CN[C@]2(N)CO[C@H]12 | 72 | +15 |
| CC1=COC=C(N)NC1 | 79 | +11 |
| CO/C=C(/C)CN=C=N | 98 | +16 |